Loss of methane, calculated (gas phase, no zero-point energy; products apart; closed-shell steps only)

barrier, reaction energy in kJ/mol
CC(N)/C(=C\N)CCP → C.N=C/C(=C/N)CCP: 248 ± 3, +52 ± 3
CNC1(C)C/C(=C/SC)N1 → C.CNC1(C)CC(C=S)=N1: 256 ± 3, +65 ± 3
CS/C(F)=C1\CC(=O)OCO1 → C.O=C1C=C(C(F)=S)OCO1: 264 ± 9, +24 ± 3
C=C([SiH3])[N+]1=C(F)S[BH2-]C1OC → C.C=C1[SiH2]OC2[BH2-]SC(F)=[N+]12: 301 ± 3, -128 ± 3
CCSS → C.C=S=S: 312 ± 1, +119 ± 1
CC(N)/C(=C\N)CCP → C.N=C/C(=C\N)CCP: 322 ± 9, +28 ± 3
CN1CC=C1C(C)(C)Cl → C.CC(C)(Cl)C1=CC=N1: 344 ± 9, +171 ± 3
CCC(=C=N)C(C)CF → C.CC/C(C#N)=C/CF: 345 ± 3, -27 ± 3
C=C(O)C(C)(O)O → C.C=C(O)C(=O)O: 349 ± 1, -24 ± 1
CCC(C)(CN)NBOC → C.CCC(C)(CN)NB=O: 361 ± 3, -7 ± 3
CC(C)(O)[Si]1(N)CC1 → C.CC(=O)[Si]1(N)CC1: 363 ± 2, +39 ± 2
CC1(C)CC[C@H]1C[C@@](C)(O)F → C.CC1(C)CCC1CC(=O)F: 366 ± 3, +13 ± 3
C=C(C)OPC(C)(C)F → C.C=C(C)O/P=C(\C)F: 389 ± 9, +93 ± 3